Lowest calculated barriers found (gas phase, no zero-point energy; reactants and products apart; closed-shell steps only; ±0.6 kcal/mol)

CC1(C)CPCC1(C)O
* CC1=CPCC1(C)C.O, barrier 63.4 kcal/mol, ΔE = 11.3 kcal/mol
* CPCC(C)(C)C(C)=O, barrier 81.8 kcal/mol, ΔE = 6.3 kcal/mol
* C=C(C)C(C)(C)CPO, barrier 83.2 kcal/mol, ΔE = 7.6 kcal/mol
* CC(=O)CPCC(C)C, barrier 85.3 kcal/mol, ΔE = 5.7 kcal/mol
* C.CC1(C)CPCC1=O, barrier 86.5 kcal/mol, ΔE = 6.6 kcal/mol
* C=C(C)C(C)(O)CPC, barrier 106.9 kcal/mol, ΔE = 19.3 kcal/mol

C=C(CF)N1NO1.CN1C(=N)C1=O
* CN1C(=O)/C1=N\C(C)(CF)N1NO1, barrier 56.0 kcal/mol, ΔE = -23.4 kcal/mol

C#C/C(S)=C\O.C=CC(N)SC
* C#CC(=S)[C@@H](O)[C@@H](C)[C@H](N)SC, barrier 24.8 kcal/mol, ΔE = -24.9 kcal/mol

CSC#C[C@@H](N)[C@H](O)Br
* Br.CSC#CC(N)C=O, barrier 36.8 kcal/mol, ΔE = 17.3 kcal/mol
* CSC=C=CN.O=CBr, barrier 44.9 kcal/mol, ΔE = 12.9 kcal/mol
* C#CSC.N=CC(O)Br, barrier 80.0 kcal/mol, ΔE = 23.6 kcal/mol
* CSC1=C[C@@H](N)[C@@H](Br)O1, barrier 82.1 kcal/mol, ΔE = -20.0 kcal/mol

C=C=CC(C)(CCl)ON
* C=C=C=C(C)CCl.[NH3+][O-], barrier 51.2 kcal/mol, ΔE = 50.0 kcal/mol
* C#CC.C=C(CCl)ON, barrier 63.5 kcal/mol, ΔE = 24.9 kcal/mol
* C#C/C=C(\C)CCl.NO, barrier 69.1 kcal/mol, ΔE = 16.2 kcal/mol

CCC1=NCC1.FC1C=NOC1
* CC[C@@]1(N2C[C@@H](F)CO2)CC=N1, barrier 43.2 kcal/mol, ΔE = -8.2 kcal/mol

CC1=C(Cl)CC2CP12
* CC1=P[C@H]2C[C@]1(Cl)C2, barrier 52.7 kcal/mol, ΔE = 18.6 kcal/mol
* CC1=PCCC=C1Cl, barrier 55.4 kcal/mol, ΔE = 1.7 kcal/mol
* CC1=PCC=CC1Cl, barrier 61.1 kcal/mol, ΔE = 4.8 kcal/mol
* CC1=PC=CCC1Cl, barrier 64.7 kcal/mol, ΔE = 3.8 kcal/mol

C=C1SOC1C.C=C=NC(O)S
* C=C1SC/C(=N/[C@@H](O)S)O[C@@H]1C, barrier 36.1 kcal/mol, ΔE = -68.1 kcal/mol
* C#CN(C[C@@H]1SO[C@H]1C)[C@H](O)S, barrier 49.4 kcal/mol, ΔE = -4.2 kcal/mol